[1,5] hydrogen shift, calculated reaction energy (electronic energies, gas phase; closed-shell steps only; ±3 kJ/mol)

reaction energy in kJ/mol
CC1=NC2=NC2CC1=O → CC1N=C2N=C2CC1=O: 114
C/C(N)=C/C(=O)C(=S)CO → CC(=N)/C=C(\O)C(=S)CO: 27
C/C=C(CC)\C(O)=C\SC → C=C/C(CC)=C(/O)CSC: 18
C=CN(C#CC)N(C)C → C=CN(C#C[CH2-])[NH+](C)C: 232
C/C=C(/N=O)C1CCO1 → C=C/C(=N/[O-])C1CC[OH+]1: 187
C=C(/C(=C/N=N)CC)C(F)S → C=C(C(/C=N\N)=C\C)C(F)S: -6